Computed reactions and their energies (gas phase, electronic energies; products apart; machine-learned potential, ±3 kJ/mol)

reactant: C=N[N:2](C=[CH2:1])[C:3](C)(S)[OH:4]
product: C=N/[N:2]=C/[CH3:1].C[C:3](S)=[O:4]
bonds: broken N2–C3, O4–H5; formed C1–H5
reaction energy: -26 kJ/mol

reactant: CC(O)(S)[N:2](C=[CH2:1])[N:3]=[CH2:4]
product: CC(O)(S)/[N:2]=C/[CH3:1].[N:3]#[CH:4]
bonds: broken N2–N3, C4–H5; formed C1–H5
reaction energy: -84 kJ/mol

reactant: C=CN(N=C)[C:1](C)([OH:2])[SH:3]
product: C=CN(N=C)[C:1](C)=[O:2].[SH2:3]
bonds: broken C1–S3, O2–H4; formed S3–H4
reaction energy: -10 kJ/mol

reactant: C=CN(N=C)[C:1](C)([OH:2])[SH:3]
product: C=CN(N=C)[C:1](C)=[S:3].[OH2:2]
bonds: broken C1–O2, S3–H4; formed O2–H4
reaction energy: 17 kJ/mol

reactant: C=CN(N=C)[C:1](O)([CH3:2])[SH:3]
product: C=CN(N=C)[C:1](O)=[CH2:2].[SH2:3]
bonds: broken C1–S3, C2–H4; formed S3–H4
reaction energy: 87 kJ/mol

reactant: C=C[N:1](N=C)[C:2](C)(S)[OH:3]
product: C=C[NH:1]N=C.C[C:2](S)=[O:3]
bonds: broken N1–C2, O3–H4; formed N1–H4
reaction energy: 7 kJ/mol